Computed reactant, transition state and product (gas phase, electronic energies; ±0.05 eV)

N#CCCC(=O)OC(=O)Cc1cccs1 → O=C1CC=C=NC(O)(Cc2cccs2)O1

Start (Å)
C -0.88 -0.65 2.66
C -1.37 0.46 1.78
O -2.25 1.22 2.03
O -0.73 0.48 0.53
C 0.26 1.41 0.40
O 0.60 2.12 1.30
C 0.92 1.38 -0.96
C 0.62 -0.58 2.98
C 1.47 -0.94 1.85
N 2.13 -1.22 0.94
C 0.24 0.57 -2.01
C 0.49 -0.74 -2.34
C -0.37 -1.21 -3.37
C -1.25 -0.26 -3.80
S -1.04 1.21 -2.96
H -1.10 -1.60 2.17
H -1.45 -0.60 3.59
H 1.91 0.97 -0.78
H 1.05 2.42 -1.26
H 0.84 -1.27 3.80
H 0.89 0.43 3.31
H 1.25 -1.33 -1.85
H -0.33 -2.21 -3.78
H -1.99 -0.34 -4.58

Saddle point (Å), 2.74 eV above the start
C -1.03 -0.49 2.89
C -1.59 0.29 1.70
O -2.72 0.64 1.65
O -0.83 0.46 0.53
C 0.47 0.86 0.53
O 0.89 1.56 1.54
C 0.99 1.25 -0.82
C 0.48 -0.57 3.03
C 1.09 -0.99 1.88
N 1.30 -0.93 0.71
C 0.42 0.47 -1.96
C 0.74 -0.79 -2.39
C -0.04 -1.21 -3.50
C -0.94 -0.26 -3.89
S -0.84 1.14 -2.92
H -1.49 -1.48 2.80
H -1.47 -0.03 3.77
H 2.08 1.16 -0.78
H 0.75 2.31 -0.93
H 0.93 -0.68 4.00
H 0.82 0.92 2.39
H 1.49 -1.40 -1.90
H 0.06 -2.17 -3.98
H -1.65 -0.31 -4.70

Product (Å), 2.14 eV from the start
C -1.56 -0.36 2.46
C -1.58 0.72 1.37
O -2.63 1.19 1.04
O -0.46 1.25 0.78
C 0.93 0.86 0.63
O 1.71 1.72 1.37
C 1.28 1.07 -0.83
C -0.21 -0.65 3.08
C 0.69 -0.73 2.13
N 1.11 -0.56 0.99
C 0.55 0.17 -1.77
C 1.09 -0.86 -2.50
C 0.13 -1.51 -3.33
C -1.11 -0.96 -3.22
S -1.13 0.34 -2.10
H -2.01 -1.25 2.02
H -2.26 -0.00 3.21
H 2.35 0.89 -0.93
H 1.09 2.12 -1.05
H -0.02 -0.67 4.14
H 1.45 1.64 2.29
H 2.13 -1.14 -2.44
H 0.36 -2.34 -3.98
H -2.02 -1.25 -3.72

Changing bonds at start, saddle and product (Å; atoms numbered as listed): C8-H21 1.09, 1.65, 2.93; C5-N10 3.27, 1.97, 1.48; O6-H21 2.64, 1.07, 0.96